Computed reactions, easiest found (gas phase, no zero-point energy; reactants and products apart; closed-shell steps only; from a machine-learned potential, ±0.6 kcal/mol)

reactant: C/N=C(C)\C=C/C=N
product: C=N/C(C)=C\CC=N
barrier: 38.4 kcal/mol
reaction energy: 3.5 kcal/mol

reactant: C/N=C(C)\C=C/C=N
product: CN/C(C)=C\C=C=N
barrier: 46.4 kcal/mol
reaction energy: 7.9 kcal/mol

reactant: C/N=C(C)\C=C/C=N
product: C=N[C@@]1(C)C[C@H]1C=N
barrier: 51.5 kcal/mol
reaction energy: 10.4 kcal/mol

reactant: C/N=C(C)\C=C/C=N
product: C=C1C=CC(N)N1C
barrier: 55.7 kcal/mol
reaction energy: -11.7 kcal/mol

reactant: C/N=C(C)\C=C/C=N
product: C=C(/C=C\C=N)NC
barrier: 66.3 kcal/mol
reaction energy: 1.6 kcal/mol

reactant: C/N=C(C)\C=C/C=N
product: CN=C=C/C=C\NC
barrier: 77.0 kcal/mol
reaction energy: 15.3 kcal/mol

reactant: CCC1(CF)C=CCO1
product: C/C=C(\C=C/CO)CF
barrier: 68.7 kcal/mol
reaction energy: 12.6 kcal/mol

reactant: CCC1(CF)C=CCO1
product: CC/C(=C/CC=O)CF
barrier: 69.6 kcal/mol
reaction energy: 2.3 kcal/mol

reactant: CCC1(CF)C=CCO1
product: CCc1ccco1.CF
barrier: 70.0 kcal/mol
reaction energy: 4.7 kcal/mol

reactant: CCC1(CF)C=CCO1
product: CCC(/C=C\CO)=C/F
barrier: 71.8 kcal/mol
reaction energy: 13.3 kcal/mol

reactant: CCC1(CF)C=CCO1
product: CC.FCc1ccco1
barrier: 74.1 kcal/mol
reaction energy: 4.5 kcal/mol

reactant: C1=C2NC12.SC1CCCS1
product: S[C@@H]1SCC[C@@H]1C1=[NH+][CH-]C1
barrier: 36.2 kcal/mol
reaction energy: -41.2 kcal/mol